Calculated reactions, lowest barriers found (gas phase, no zero-point energy; products apart; closed-shell steps only)

reaction, barrier, reaction energy (kcal/mol)
COC/C=N\C[Si](C)(C)C -> C=CNC[Si](C)(C)C.C=O | 59.4 ± 0.7 | 10.4 ± 0.7
COC/C=N\C[Si](C)(C)C -> C=N/C=C/OC.C[SiH](C)C | 59.7 ± 0.7 | 24.7 ± 0.7
COC/C=N\C[Si](C)(C)C -> COCC1C[Si](C)(C)CN1 | 71.8 ± 2.1 | -10.2 ± 0.7
COC/C=N\C[Si](C)(C)C -> C=C/N=C\[Si](C)(C)C.CO | 77.0 ± 0.7 | 16.2 ± 0.7
COC/C=N\C[Si](C)(C)C -> C=C=NC[Si](C)(C)C.CO | 82.3 ± 0.7 | 18.4 ± 0.7
C=NCCN -> C=N.C=NC | 52.6 ± 0.4 | 23.7 ± 0.3
C=NCCN -> C1CNCN1 | 55.8 ± 0.4 | -5.5 ± 0.3
C=NCCN -> C=CN=C.N | 64.2 ± 0.3 | 12.7 ± 0.4
C=NCCN -> CN1CC1N | 64.4 ± 0.4 | 11.7 ± 0.3
C=NCCN -> C=[NH+][CH-]CN | 73.2 ± 0.4 | 30.1 ± 0.4
C=NCCN -> C1=NCCN1.[H][H] | 78.3 ± 0.3 | 11.1 ± 0.3